Isomers, calculated energies in eV (gas phase, electronic energies; best shapes found; from a machine-learned potential, ±0.02 eV)

C=CC1(N)SC1=C  0.00
C=CC(N)=C=CS  0.38
C#C[C@@]1(N)S[C@@H]1C  0.46
C#CC(N)(S)C=C  0.82
C#CC([NH3+])([S-])C=C  1.71